Loss of chloromethane, calculated reaction energy and barrier (electronic energies, gas phase; products apart; closed-shell steps only; from a machine-learned potential)

reaction energy, barrier in kcal/mol
C[C@H](CP)[C@@](C)(O)CCl | CC(=O)C(C)CP.CCl | 12.0 ± 0.6 | 91.3 ± 0.6
CC(C)P(N)CCl | CC(C)=PN.CCl | 25.1 ± 0.5 | 93.8 ± 0.5
CC(C)P(N)CCl | CC(C)P=N.CCl | 30.8 ± 0.5 | 78.2 ± 2.1
COC([SiH3])Cl | CCl.O=C[SiH3] | 13.0 ± 0.4 | 76.8 ± 0.4